[1,5] hydrogen shift, calculated reaction energy (gas phase, electronic energies; closed-shell steps only)

reaction energy in eV
C=[N+]1[BH2-]C1(C)NC>>C=[NH+]C1(C)[BH2-]N1C  0.54 ± 0.02
C=C1ONC/C1=C/CS>>CC1=C(/C=C\S)CNO1  -0.27 ± 0.03
C=C=C(SC)C(=O)C#CBr>>C#C/C(SC)=C(\O)C#CBr  0.25 ± 0.03
CCC(C)/C(C)=C(\Cl)C(=N)O>>CC/C(C)=C(C)/C(Cl)=C(\N)O  0.20 ± 0.03
C=C1C(=N)N(C)P(C)C1Cl>>C=[N+]1C([NH-])=C(C)C(Cl)P1C  1.48 ± 0.09
C=C/C=C(\CCl)C(C)C>>C/C=C/C(CCl)=C(C)C  -0.10 ± 0.03